Calculated reaction energies (gas phase, electronic energies; reactants and products apart; closed-shell steps only)

# COCC/C=[NH+]\C(C)=O
1. COC1CC[NH+]=C(C)O1; energy change -29.0 ± 0.6 kcal/mol


# CS(=O)(=O)/C=C/CO
1. CS(=O)(O)=CC1CO1; energy change +51.0 ± 0.6 kcal/mol
2. C=S(=O)(O)/C=C/CO; energy change +47.8 ± 0.6 kcal/mol
3. CS(=O)(O)=C=CCO; energy change +52.1 ± 0.6 kcal/mol
4. CS(=O)(O)=C/C=C/O; energy change +40.9 ± 0.6 kcal/mol


# C=CN(C)C.O=C(O)CC(F)(F)F
1. CC(OC(=O)CC(F)(F)F)N(C)C; energy change -18.3 ± 0.9 kcal/mol
2. C[C@H]([C@H](C(=O)O)C(F)(F)F)N(C)C; energy change -18.9 ± 0.9 kcal/mol
3. CN(C)C(CO)C(=O)CC(F)(F)F; energy change +2.5 ± 0.9 kcal/mol


# C=CC(C)(C)NONC
1. CNON1C(C)C1(C)C; energy change +4.1 ± 0.6 kcal/mol
2. C=C.CNON=C(C)C; energy change +9.3 ± 0.6 kcal/mol


# F.O=C(O)CS
1. OC(O)(F)CS; energy change -3.0 ± 0.4 kcal/mol
2. O.O=C(F)CS; energy change +6.6 ± 0.4 kcal/mol


# NCC(=O)O.c1c[nH]cn1
1. NCC(=O)OC1N=CCN1; energy change +11.2 ± 0.7 kcal/mol
2. NCC(O)(O)C1C=NC=N1; energy change +12.9 ± 0.7 kcal/mol
3. NCC(O)(O)n1ccnc1; energy change -2.3 ± 0.7 kcal/mol
4. O=C(O)CNC1CN=CN1; energy change +1.4 ± 0.7 kcal/mol


# CP(C)CC(=O)O.S
1. CP(C)CC(O)(O)S; energy change +5.4 ± 0.6 kcal/mol
2. CP(C)CC(=O)S.O; energy change +6.6 ± 0.6 kcal/mol


# CS.O=CCC(=O)O
1. CSC(O)CC(=O)O; energy change -18.0 ± 0.6 kcal/mol
2. CSC(O)(O)CC=O; energy change -0.2 ± 0.6 kcal/mol
3. CSC(=O)CC=O.O; energy change +0.8 ± 0.6 kcal/mol
4. CC(=O)O.CSC=O; energy change -11.0 ± 0.6 kcal/mol


# BrCCC1=CC1.CC1C=CPS1
1. C[C@H]1SP=C[C@H]1C1(CCBr)CC1; energy change -51.0 ± 0.8 kcal/mol
2. C[C@H]1C[C@@H]([C@@H]2C/C2=C/CBr)PS1; energy change -39.9 ± 0.8 kcal/mol


# CC#CCC(=O)O.CN(C)C
1. CC#CCC(=O)N(C)C.CO; energy change +4.2 ± 0.8 kcal/mol


# CC(C)(C)CC(=O)O.Cl
1. CC(C)(C)CC(O)(O)Cl; energy change +8.0 ± 0.6 kcal/mol


# C[C@H](O)C(O)(O)[C@@H](Cl)N=O
1. CC(O)C(=O)O.O/N=C\Cl; energy change -16.7 ± 0.7 kcal/mol
2. CC(O)C(=O)O.O/N=C/Cl; energy change -14.0 ± 0.7 kcal/mol
3. C[C@H](O)C(=O)[C@@H](Cl)N=O.O; energy change +14.8 ± 0.7 kcal/mol
4. C[C@@H]1ON(O)[C@H](Cl)C1(O)O; energy change +12.3 ± 0.7 kcal/mol
5. CC(O)C(O)(O)/C(Cl)=N\O; energy change -12.3 ± 0.7 kcal/mol
6. C=CC(O)(O)C(Cl)N=O.O; energy change +17.1 ± 0.7 kcal/mol